Loss of hydrogen cyanide, calculated (gas phase, electronic energies; products apart; closed-shell steps only; from a machine-learned potential, ±3 kJ/mol)

(reaction energy, barrier; kJ/mol)
C=NN[Si](C)(S)C=O → C#N.C[Si](N)(S)C=O: -72, 273
CC(C#N)/C(O)=C/CO → C#N.C/C=C(O)\C=C/O: +94, 359
N=CO/C(=C\CF)C(=O)CF → C#N.O=C(CF)/C(O)=C/CF: +11, 251
C=NC(S)(N=C)C(O)CC → C#N.CCC(O)/C(S)=N/C: -34, 160
C[C@@H]1C=C(CCl)[C@]1(C)OC=N → C#N.C[C@@H]1C=C(CCl)[C@]1(C)O: +53, 289
N=C/C(=C/[SiH3])C(=O)OC=O → C#N.O=COC(O)=C=C[SiH3]: +187, 241
C=C=C(C)CN=C → C#N.C=CC(=C)C: -56, 179
C=NOC1=C(C)C1 → C#N.CC1CC1=O: -200, 94
C/C=C(/C)C(C)(Br)C=N → C#N.C/C=C(/C)C(C)Br: +21, 422
CN[C@@]1(C(=O)Cl)CC[C@@H]1C=N → C#N.CNC1(C(=O)Cl)CCC1: +44, 432